Isomers by computed energy, kcal/mol (gas phase, no zero-point energy; best shapes found)

C=C1COCC1=C < C=C1CO[C@H]2C[C@@H]12 < O=CCC=C1CC1 < C[C@]12CO[C@@H]3[C@H]1[C@@H]32 < C=C(CO)C1C=C1
0.0, 8.4 ± 0.3, 15.3 ± 0.3, 22.0 ± 0.3, 41.3 ± 0.3

---

C/N=C/C(C)=C/OC < CNC1=C(C)C1OC < CN[C]/C(C)=C\OC
0.0, 34.5 ± 0.6, 37.6 ± 0.6

---

NC1=C(COC=O)CCC1 < N=C1CCCC1COC=O < O=CNC1=C(CO)CCC1 < OC1NC2=C(CCC2)CO1
0.0, 2.0 ± 0.7, 5.9 ± 0.7, 9.0 ± 0.7

---

COC(=O)C1(F)C=COC=C1 < C#CC(F)(CC=O)C(=O)OC < C=C1[C@H](C=O)[C@@]1(F)C(=O)OC < C#C[C@]1(F)C=CO[C@@]1(O)OC < C=COC=C=C(F)C(=O)OC < COC1(F)OC=C=C1CC=O
0.0, 28.9 ± 0.8, 31.3 ± 0.8, 44.0 ± 0.8, 45.1 ± 0.8, 75.4 ± 0.8

---

C=C1C(C)=CC(C)=C1Cl < C=C1C=C(C)C=C1CCl ≈ C=C1C=C(C)C(=C)C1Cl < C=C1C=C(C)C(Cl)C1=C < CC1=CC2=C(CC2)C1Cl
0.0, 2.5 ± 0.6, 2.5 ± 0.6, 3.9 ± 0.6, 31.0 ± 0.6

---

CCC(C=O)CN < CCC(C=N)CO < CC/C(=C\O)CN < CC[C@H]1CN[C@H]1O
0.0, 2.5 ± 0.5, 8.0 ± 0.5, 10.9 ± 0.5